Calculated reaction path (gas phase, no zero-point energy; ±0.7 kcal/mol)

CCC1=C(S)CCC1(C)C → CCC1C(=S)CCC1(C)C

Start (Å)
C 0.18 -1.70 2.24
C -0.69 -0.57 1.67
C -0.43 -0.31 0.22
C -1.04 -0.91 -0.81
S -2.27 -2.16 -0.64
C -0.60 -0.37 -2.14
C 0.68 0.40 -1.77
C 0.53 0.76 -0.28
C -0.12 2.14 -0.12
C 1.88 0.75 0.43
H 1.24 -1.46 2.16
H -0.06 -1.87 3.29
H -0.01 -2.63 1.70
H -0.51 0.35 2.24
H -1.74 -0.83 1.80
H -2.75 -2.05 -1.88
H -1.37 0.28 -2.56
H -0.41 -1.17 -2.87
H 0.84 1.28 -2.39
H 1.54 -0.26 -1.89
H -1.05 2.19 -0.68
H 0.55 2.92 -0.47
H -0.35 2.34 0.93
H 2.36 -0.22 0.34
H 2.54 1.50 0.00
H 1.77 0.98 1.50

Saddle point (Å), 48.7 kcal/mol above the start
C 0.09 -1.83 2.11
C -0.76 -0.67 1.58
C -0.41 -0.37 0.17
C -0.97 -1.08 -0.92
S -2.03 -2.47 -0.87
C -0.34 -0.56 -2.21
C 0.76 0.42 -1.76
C 0.45 0.78 -0.29
C -0.34 2.09 -0.19
C 1.73 0.89 0.54
H 1.15 -1.57 2.13
H -0.22 -2.10 3.12
H -0.04 -2.70 1.47
H -0.64 0.21 2.21
H -1.81 -0.98 1.61
H -1.92 -0.48 -0.62
H -1.10 -0.09 -2.84
H 0.05 -1.40 -2.78
H 0.81 1.31 -2.38
H 1.73 -0.08 -1.81
H -1.22 2.07 -0.84
H 0.29 2.93 -0.49
H -0.68 2.27 0.83
H 2.30 -0.03 0.52
H 2.35 1.69 0.15
H 1.50 1.13 1.59

Product (Å), 1.2 kcal/mol from the start
C 0.74 -2.05 1.20
C -0.38 -1.08 1.55
C -0.86 -0.14 0.43
C -1.25 -0.95 -0.79
S -2.55 -1.92 -0.90
C -0.25 -0.71 -1.89
C 0.84 0.16 -1.27
C 0.14 0.90 -0.11
C -0.66 2.07 -0.68
C 1.12 1.43 0.92
H 1.68 -1.54 1.00
H 0.91 -2.74 2.03
H 0.49 -2.65 0.33
H -0.10 -0.48 2.41
H -1.26 -1.66 1.85
H -1.75 0.36 0.82
H -0.75 -0.20 -2.72
H 0.11 -1.66 -2.29
H 1.28 0.86 -1.98
H 1.65 -0.46 -0.88
H -1.41 1.74 -1.41
H 0.00 2.78 -1.19
H -1.18 2.60 0.11
H 1.75 0.64 1.33
H 1.78 2.17 0.46
H 0.60 1.92 1.74

Bond lengths, start to saddle to product (Å; atoms in order): S5-H16 1.34, 2.01, 2.96; C3-H16 3.58, 1.71, 1.09


NNC[C@@]1(N)[C@H]2C[C@H]21 → N.N=C[C@@]1(N)[C@H]2C[C@H]21 (loss of ammonia)

Start (Å)
N -2.20 0.96 -0.41
N -1.62 0.77 0.92
C -0.17 0.89 0.81
C 0.43 -0.42 0.37
N 0.18 -1.53 1.26
C 1.74 -0.48 -0.33
C 1.41 0.22 -1.60
C 0.48 -0.82 -1.07
H -3.09 0.47 -0.39
H -1.63 0.39 -1.03
H -1.95 1.58 1.44
H 0.21 1.13 1.81
H 0.11 1.70 0.13
H 0.76 -1.44 2.09
H -0.78 -1.47 1.58
H 2.54 -1.17 -0.13
H 2.00 -0.07 -2.46
H 1.13 1.26 -1.60
H 0.25 -1.79 -1.47

Saddle point (Å), 67.8 kcal/mol above the start
N -1.64 2.20 -1.08
N -1.61 0.28 1.57
C -0.35 0.57 1.01
C 0.33 -0.69 0.51
N 0.27 -1.82 1.42
C 1.59 -0.64 -0.29
C 1.11 0.03 -1.52
C 0.29 -1.07 -0.93
H -1.16 2.47 -1.94
H -1.98 1.26 -1.28
H -1.97 1.14 2.00
H 0.30 1.12 1.71
H -0.52 1.31 0.18
H 0.86 -1.64 2.22
H -0.68 -1.89 1.77
H 2.45 -1.27 -0.16
H 1.64 -0.21 -2.43
H 0.76 1.06 -1.48
H 0.09 -2.05 -1.33

Product (Å), -18.9 kcal/mol from the start
N -3.06 2.65 0.51
N -1.07 0.23 1.15
C -0.10 0.21 0.33
C 0.71 -1.02 0.14
N 0.33 -2.14 0.96
C 2.17 -0.95 -0.20
C 2.13 -0.26 -1.52
C 1.18 -1.38 -1.25
H -3.12 3.65 0.66
H -3.85 2.25 0.99
H -1.55 1.13 1.12
H 0.15 1.07 -0.30
H -3.22 2.50 -0.48
H 0.93 -2.19 1.77
H -0.60 -1.95 1.32
H 2.95 -1.54 0.23
H 2.95 -0.49 -2.19
H 1.77 0.76 -1.60
H 1.10 -2.35 -1.71

Changing bonds at start, saddle and product (Å; atoms numbered as listed): N1-N2 1.47, 3.27, 3.21; C3-H13 1.09, 1.13, 3.95; N1-H13 2.49, 1.90, 1.01


CC/C(=C/C(C)Br)CF → Br.C/C=C/C(=C\F)CC (loss of hydrogen bromide)

Start (Å)
C -0.28 2.75 -0.37
C -1.18 1.62 0.12
C -0.61 0.27 -0.21
C -0.18 -0.57 0.74
C 0.48 -1.88 0.50
C 1.77 -2.04 1.27
Br -0.77 -3.31 1.03
C -0.50 -0.08 -1.66
F 0.81 0.08 -2.11
H -0.09 2.67 -1.44
H -0.74 3.72 -0.18
H 0.68 2.72 0.13
H -2.16 1.71 -0.35
H -1.33 1.70 1.20
H -0.29 -0.29 1.79
H 0.64 -2.06 -0.56
H 1.59 -1.92 2.34
H 2.47 -1.28 0.95
H 2.20 -3.02 1.10
H -0.78 -1.11 -1.86
H -1.13 0.57 -2.27

Saddle point (Å), 37.4 kcal/mol above the start
C -0.87 2.79 -0.27
C -1.37 1.37 0.03
C -0.32 0.38 -0.36
C 0.59 -0.08 0.60
C 1.33 -1.22 0.42
C 1.99 -1.94 1.54
Br -0.97 -3.08 -0.44
C -0.51 -0.28 -1.61
F 0.60 -0.72 -2.27
H -0.65 2.91 -1.33
H -1.63 3.52 0.01
H 0.04 3.01 0.29
H -2.28 1.18 -0.53
H -1.60 1.27 1.09
H 0.54 0.36 1.59
H 1.44 -1.64 -0.56
H 1.88 -1.42 2.49
H 3.05 -2.08 1.32
H 1.54 -2.93 1.61
H -1.00 -1.32 -1.15
H -1.21 0.17 -2.31

Product (Å), 15.1 kcal/mol from the start
C -0.92 2.61 0.16
C -1.50 1.23 -0.14
C -0.45 0.26 -0.60
C 0.55 -0.16 0.39
C 1.50 -1.10 0.27
C 2.43 -1.47 1.37
Br -1.87 -3.26 -0.13
C -0.49 -0.13 -1.88
F 0.41 -0.96 -2.43
H -0.46 3.03 -0.73
H -1.70 3.29 0.51
H -0.15 2.55 0.93
H -2.28 1.32 -0.90
H -1.98 0.83 0.76
H 0.47 0.35 1.34
H 1.60 -1.64 -0.66
H 2.27 -0.85 2.25
H 3.47 -1.35 1.05
H 2.31 -2.51 1.65
H -1.36 -1.98 -0.46
H -1.24 0.18 -2.59

Changing bonds at start, saddle and product (Å; atoms numbered as listed): C5-Br7 1.98, 3.08, 4.02; C8-H20 1.09, 1.24, 2.49; Br7-H20 3.63, 1.89, 1.42